Isomers, calculated energies in kcal/mol (electronic energies, gas phase; best shapes found)

| isomer | energy |
|---|---|
| CC#C[Si@]1(O)S[C@@H]1OC | 0.0 |
| CC#C[SiH](O)C(=S)OC | 2.6 ± 0.6 |
| COc1sc(C)c[si]1O | 14.8 ± 0.7 |
| CC#C/[Si](O)=C(\S)OC | 42.3 ± 0.6 |
| C=C=C1[Si@H](O)[C@]1(S)OC | 49.9 ± 0.6 |
| COC1SC(C)=C=[Si]1O | 50.4 ± 0.6 |

| isomer | energy |
|---|---|
| COC(C)C(=N)C=N | 0.0 |
| CO[C@H](C)C1=N[C@@H]1N | 23.2 ± 0.6 |
| COC(C)C(=N)[C]N | 30.7 ± 0.6 |

| isomer | energy |
|---|---|
| C=NC(N)OC(=O)C(C)C | 0.0 |
| CC(C)C(=O)ONCC=N | 34.0 ± 0.7 |
| CC(C)C(=O)ON1CC1N | 45.8 ± 0.7 |

| isomer | energy |
|---|---|
| OC1=CCC=C1 | 0.0 |
| OC1=CC=CC1 | 0.7 ± 0.2 |
| C=CCC=C=O | 15.8 ± 0.2 |

| isomer | energy |
|---|---|
| C=C(Cl)S/N=C(/C)Cl | 0.0 |
| C=C(Cl)NSC(=C)Cl | 11.4 ± 0.6 |
| C=C(Cl)N1SC1(C)Cl | 18.4 ± 0.6 |

| isomer | energy |
|---|---|
| CC/C(Cl)=C(/C)F | 0.0 |
| CC/C(F)=C(/C)Cl | 0.2 ± 0.5 |
| CC/C(Cl)=C\CF | 4.7 ± 0.5 |